Isomers by computed energy, kJ/mol (electronic energies, gas phase; best shapes found; from a machine-learned potential)

isomer,energy
C=C(CC)C(Cl)=C=O,0
C=C(CC)OC#CCl,176 ± 2
CCC1=[O+][C-]=C(Cl)C1,211 ± 2

isomer,energy
C=C1[CH-][S+]=C(CN)C1=N,0
C/C=C1N=C\1C(=S)CN,110 ± 9
N=C(C(=S)CN)C1=CC1,110 ± 9
NCC(=S)C(N)=C1C=C1,119 ± 9
NCC1=C(N)C2(C=C2)S1,131 ± 9

isomer,energy
CC1CSNC1=S,0
CC1CSN=C1S,12 ± 2
CCCSN=C=S,38 ± 2
CC(C)=C(S)N=S,135 ± 9

isomer,energy
N/C=N/C(Cl)=C(/S)CF,0
C=C(S)/C(Cl)=N\C(N)F,27 ± 3
N=CN/C(Cl)=C(/S)CF,36 ± 3
NC/N=C(\Cl)C(=S)CF,59 ± 3